Computed reactions and their energies (gas phase, no zero-point energy; reactants and products apart; from a machine-learned potential, ±0.6 kcal/mol)

CNSN[CH:4]=[CH2:3].NBC/[CH:1]=C/[SH:2]>>CNSN[C@H:4]([C@@H:1](C=[S:2])CBN)[CH3:3]
broken S2–H5; formed C1–C4, H5–C3
ΔE -20.6 kcal/mol

C/C([NH2:1])=[N:2]\C1C=CCC1>>CC(=[NH:1])[NH:2]C1C=CCC1
broken N1–H3; formed N2–H3
ΔE -2.5 kcal/mol

C1=CC(/N=[C:2](\[CH3:1])[NH2:3])CC1>>C1=CC(N=[C:2]=[NH:3])CC1.[CH4:1]
broken C1–C2, N3–H4; formed C1–H4
ΔE 18.9 kcal/mol